Computed reactions and their energies (electronic energies, gas phase; relative to the pair in contact; products in contact; machine-learned potential, ±0.7 kcal/mol)

Reactions of BrCc1ccco1.[OH3+]

| product | reaction energy (kcal/mol) |
|---|---|
| Br.C=C1C=CC=[O+]1.O | -2 |

Reactions of BrCOc1ccccc1.[OH3+]

| product | reaction energy (kcal/mol) |
|---|---|
| BrC[O+]=C1C=CCC=C1.O | -10 |
| BrC[OH+]c1ccccc1.O | -12 |